Computed reactions and barriers (gas phase, electronic energies; relative to the pair in contact; products in contact)

reactant: CS(=O)(=O)c1cccc[cH:1]1.C[S-:2]
product: CS(=O)([O-])=C1C=CC=C[CH:1]1[S:2]C
bonds: formed C1–S2
barrier: 53 ± 4 kJ/mol
reaction energy: 45 ± 4 kJ/mol

---

reactant: [F-:3].c1ccc(C2[CH2:1][O:2]2)cc1
product: c1ccc(C([CH2:1][F:3])[O-:2])cc1
bonds: broken C1–O2; formed C1–F3
barrier: 53 ± 3 kJ/mol
reaction energy: -31 ± 3 kJ/mol

reactant: [F-:3].c1ccc([CH:1]2C[O:2]2)cc1
product: c1ccc([CH:1](C[O-:2])[F:3])cc1
bonds: broken C1–O2; formed C1–F3
barrier: 67 ± 3 kJ/mol
reaction energy: -15 ± 3 kJ/mol

reactant: [F-:4].c1ccc([CH:1]2[CH2:2][O:3]2)cc1
product: [FH:4].c1ccc(/[CH:1]=[CH:2]/[O-:3])cc1
bonds: broken C1–O3, C2–H5; formed H5–F4
barrier: 171 ± 9 kJ/mol
reaction energy: -188 ± 3 kJ/mol

reactant: [F-:4].c1ccc([CH:1]2[CH2:2][O:3]2)cc1
product: [FH:4].c1ccc([C:1](=[CH2:2])[O-:3])cc1
bonds: broken C1–H5, C2–O3; formed H5–F4
barrier: 180 ± 9 kJ/mol
reaction energy: -133 ± 3 kJ/mol

---

reactant: Brc1cccc[cH:1]1.[OH3+:2]
product: BrC1=C[CH+]C=C[CH2:1]1.[OH2:2]
bonds: broken O2–H3; formed C1–H3
barrier: 25 ± 2 kJ/mol
reaction energy: 11 ± 2 kJ/mol

---

reactant: N#C[CH2-:2].O=[N+]([O-])c1cc[cH:1]cc1
product: N#C[CH2:2][CH:1]1C=CC(=[N+]([O-])[O-])C=C1
bonds: formed C1–C2
barrier: 22 ± 4 kJ/mol
reaction energy: -74 ± 4 kJ/mol

reactant: N#C[CH2-:3].O=[N+:2]([O-])[c:1]1ccccc1
product: N#C[CH2:3][c:1]1ccccc1.O=[N:2][O-]
bonds: broken C1–N2; formed C1–C3
barrier: 46 ± 4 kJ/mol
reaction energy: -171 ± 4 kJ/mol

reactant: N#C[CH2-:3].O=[N+:1](c1ccccc1)[O-:2]
product: N#C[CH2:3][O-:2].O=[N:1]c1ccccc1
bonds: broken N1–O2; formed O2–C3
barrier: 58 ± 4 kJ/mol
reaction energy: -54 ± 4 kJ/mol

reactant: N#C[CH2-:2].O=[N+]([O-])c1ccc[cH:1]c1
product: N#C[CH3:2].[O-][N+]([O-])=C1C=CC=[C:1]=C1
bonds: broken C1–H3; formed H3–C2
barrier: 76 ± 4 kJ/mol
reaction energy: 57 ± 4 kJ/mol